[R]CCl with 2-methoxybutadiene (addition): computed barriers for 7 substituents R (gas phase, no zero-point energy; relative to separate molecules; closed-shell steps only; lowest routes found; machine-learned potential)

R = chloro: C=CC(=C)OC.ClCCl → CO/C(C)=C/CC(Cl)Cl

| R | barrier (kcal/mol) | reaction energy (kcal/mol) |
|---|---|---|
| formyl | 42 ± 2 | -25 ± 1 |
| carbamoyl | 49 ± 1 | -24 ± 1 |
| chloro | 50 ± 1 | -26 ± 1 |
| chloromethyl | 55 ± 1 | -25 ± 1 |
| trifluoromethoxy | 56 ± 2 | -27 ± 1 |
| hydroxy | 56 ± 1 | -23 ± 1 |
| H | 57 ± 2 | -23 ± 1 |